Computed reactions and their energies (electronic energies, gas phase; relative to separate molecules; products apart, ions in contact; closed-shell steps only)

FC1=N[C]CC1.N=C=C1NS1
  N#C[C@]1([C@H]2CCC(F)=N2)NS1   ΔE -5.56 ± 0.09 eV
  FC1=[N+]=CCC1.N#CC(=N)[S-]   ΔE -3.14 ± 0.09 eV

* * *

C[C@H]1C[C@@]2(ON1)O[C@H]2S
  C[C@H]1C[C@@](O)(C=S)ON1   ΔE -0.70 ± 0.03 eV
  C=CC[C@@]1(ON)O[C@H]1S   ΔE 0.72 ± 0.03 eV

* * *

C[C@H]1C[C@@H](C)C(=O)C(=N)N1
  C[C@H]1C[C@@H](C)C(=O)C(N)=N1   ΔE -0.14 ± 0.03 eV
  C=CCC(C)C(=O)C(=N)N   ΔE 0.68 ± 0.03 eV
  C[C@H]1C[C@@H](C)[C@]2(O)N=C2N1   ΔE 2.17 ± 0.03 eV
  C/C=N/C(=N)C(=O)C(C)C   ΔE 0.83 ± 0.03 eV

* * *

CC1(C)CN(O)C1S
  CC(C)(C=[SH+])C[N-]O   ΔE 2.07 ± 0.09 eV
  CC1(C)C=NC1S.O   ΔE -0.70 ± 0.02 eV
  CC(C)(C=[SH+])CN[O-]   ΔE 1.72 ± 0.09 eV
  CC(C)(C)C(S)N=O   ΔE 0.06 ± 0.02 eV

* * *

CO[C@](C)(C=O)[C@@H](C)F
  C/C(=C\O)C(C)F.C=O   ΔE 0.69 ± 0.03 eV
  C=CC(C)(C=O)OC.F   ΔE 0.66 ± 0.03 eV
  C=C(C=O)C(C)F.CO   ΔE 0.56 ± 0.03 eV
  CO[C@@H](C)[C@@](C)(F)C=O   ΔE -0.06 ± 0.03 eV
  C/C(F)=C(/C)C=O.CO   ΔE 0.42 ± 0.03 eV
  CO[C@@](C)(F)[C@H](C)C=O   ΔE -0.44 ± 0.03 eV

* * *

CC(=O)NC(C)C
  C/C(O)=N\C(C)C   ΔE 0.57 ± 0.02 eV
  C=CC.CC(=N)O   ΔE 1.41 ± 0.02 eV
  C=C(O)NC(C)C   ΔE 1.09 ± 0.02 eV
  CC(=N)OC(C)C   ΔE 0.63 ± 0.02 eV
  C=C=O.CC(C)N   ΔE 1.82 ± 0.02 eV
  C.CC(C)N=C=O   ΔE 0.65 ± 0.02 eV
  C=CC.CC(N)=O   ΔE 0.96 ± 0.02 eV
  C[C@H]1C[C@](C)(O)N1   ΔE 1.23 ± 0.02 eV
  C.C/C=N/C(C)=O   ΔE 1.12 ± 0.02 eV
  C.C/C=N\C(C)=O   ΔE 1.18 ± 0.02 eV